Lowest calculated barriers found (electronic energies, gas phase; from a machine-learned potential)

**C=C(NCl)/C(C)=C/O**
1. CC1=C(NCl)CC1O; barrier 38.6 ± 0.6 kcal/mol, ΔE = 8.7 ± 0.6 kcal/mol
2. C/C(=C\O)C(=N)CCl; barrier 42.2 ± 2.1 kcal/mol, ΔE = -30.1 ± 0.6 kcal/mol
3. CC(=N/Cl)/C(C)=C/O; barrier 47.1 ± 0.6 kcal/mol, ΔE = -9.1 ± 0.6 kcal/mol
4. C=C(NCl)C(C)C=O; barrier 64.5 ± 0.6 kcal/mol, ΔE = -3.3 ± 0.6 kcal/mol
5. C/C(C=O)=C(/C)NCl; barrier 78.3 ± 0.6 kcal/mol, ΔE = -10.8 ± 0.6 kcal/mol

---

**CC1=C(Cl)N=NCC1**
1. C=N/N=C(/Cl)C(=C)C; barrier 40.8 ± 0.6 kcal/mol, ΔE = 11.0 ± 0.6 kcal/mol
2. CC1CC=NN=C1Cl; barrier 41.0 ± 0.6 kcal/mol, ΔE = -7.8 ± 0.6 kcal/mol
3. CC1=CCNN=C1Cl; barrier 43.0 ± 0.6 kcal/mol, ΔE = -8.7 ± 0.6 kcal/mol
4. C[C@]12CC=NN1[C@@H]2Cl; barrier 53.8 ± 0.6 kcal/mol, ΔE = 6.7 ± 0.6 kcal/mol
5. C[C@H]1C(Cl)=NN2C[C@@H]12; barrier 57.5 ± 0.6 kcal/mol, ΔE = 8.0 ± 0.6 kcal/mol
6. Cl[C@]12C[C@H]1CCN=N2; barrier 70.4 ± 2.1 kcal/mol, ΔE = 12.8 ± 0.6 kcal/mol